Computed barriers for different R in [R]C([O-])(C=C)C=C ([1,3] hydrogen shift) (gas phase, no zero-point energy; lowest routes found)

R = difluoromethyl: C=CC([O-])(C=C)C(F)F → C=[C-]C(O)(C=C)C(F)F

| R | barrier (kcal/mol) | reaction energy (kcal/mol) |
|---|---|---|
| methoxycarbonyl | 36.0 ± 0.4 | 20.3 ± 0.4 |
| isopropyl | 36.2 ± 0.4 | 21.0 ± 0.4 |
| H | 36.5 ± 0.3 | 20.2 ± 0.2 |
| methyl | 37.0 ± 0.3 | 21.0 ± 0.3 |
| formyl | 37.1 ± 0.3 | 22.0 ± 0.3 |
| ethynyl | 37.2 ± 0.3 | 22.8 ± 0.3 |
| tert-butyl | 37.3 ± 0.4 | 23.5 ± 0.5 |
| ethyl | 37.7 ± 0.3 | 21.7 ± 0.4 |
| 4-aminophenyl | 37.8 ± 0.9 | 24.0 ± 0.9 |
| 2-furyl | 38.0 ± 0.5 | 24.1 ± 0.5 |
| 4-chlorophenyl | 38.1 ± 0.9 | 23.9 ± 0.9 |
| 4-(trifluoromethyl)phenyl | 38.1 ± 1.1 | 24.5 ± 1.1 |
| 4-methoxyphenyl | 38.2 ± 0.6 | 24.6 ± 0.6 |
| dimethylamino | 38.3 ± 0.6 | 24.7 ± 0.6 |
| phenyl | 38.5 ± 0.5 | 23.9 ± 0.5 |
| allyl | 38.5 ± 0.4 | 22.6 ± 0.4 |
| aminomethyl | 38.5 ± 0.6 | 23.6 ± 0.6 |
| difluoromethyl | 38.6 ± 0.7 | 24.9 ± 0.6 |
| cyclopropyl | 38.6 ± 0.4 | 23.2 ± 0.4 |
| amino | 38.6 ± 0.5 | 23.6 ± 0.5 |
| 2-thienyl | 38.6 ± 0.8 | 24.4 ± 0.8 |
| 4-cyanophenyl | 38.8 ± 1.0 | 24.5 ± 1.0 |
| oxiranyl | 38.9 ± 0.4 | 23.6 ± 0.4 |
| chloromethyl | 39.4 ± 0.6 | 23.9 ± 0.6 |
| trifluoromethyl | 39.5 ± 0.7 | 26.4 ± 0.7 |
| fluoromethyl | 39.6 ± 0.6 | 24.2 ± 0.6 |
| hydroxy | 41.8 ± 0.3 | 25.5 ± 0.3 |
| cyanomethyl | 42.5 ± 0.7 | 26.8 ± 0.7 |
| acetamido | 44.5 ± 0.7 | 31.0 ± 0.7 |